Loss of acetaldehyde: 10 computed examples (gas phase, no zero-point energy; closed-shell steps only; machine-learned potential)

(barrier; kcal/mol)
C/C(F)=C(\C(C)O)N(O)Cl>>C/C(F)=C/N(O)Cl.CC=O  81.6 ± 0.7
C=COC1(O)CC1>>CC=O.OC1=CC1  63.0 ± 0.3
C=COC1(O)CC1>>CC=O.O=C1CC1  39.2 ± 0.3
CC(=C=S)OC(C)O>>CC(=O)C=S.CC=O  36.0 ± 0.6
COC(C)O/C=C\CO>>CC(C=O)CO.CC=O  75.6 ± 0.4
C=CC(Cl)(OC)OCC>>C/C=C(/Cl)OC.CC=O  51.0 ± 0.6
CC(=C=S)OC(C)O>>CC(O)=C=S.CC=O  47.6 ± 0.6
C=C=C(C(=C)C)C(S)C(C)=O>>C=C=C(C=S)C(=C)C.CC=O  76.7 ± 0.8
CO[SiH](OC)C(C)=O>>CC=O.CO/[Si-]=[O+]\C  55.2 ± 0.6
C=CC(Cl)(OC)OCC>>C/C=C(\Cl)OC.CC=O  55.9 ± 0.6